Computed reactions, easiest found (gas phase, no zero-point energy; products apart; ±0.6 kcal/mol)

# C[C@@H]1C(=O)[C@@]1(C)C(F)=C=O
- C/C=C1/OC(=O)C(F)=C1C: barrier 15 kcal/mol   reaction energy -61 kcal/mol  ([3,3] sigmatropic shift)
- CC1=C(F)C(=O)C(C)C1=O: barrier 20 kcal/mol   reaction energy -67 kcal/mol  ([1,3] shift of a group)
- CC1=C(F)C(=O)C(=O)C1C: barrier 24 kcal/mol   reaction energy -57 kcal/mol  ([1,3] shift of a group)
- C/C=C(\C)C(F)=C=O.[C-]#[O+]: barrier 28 kcal/mol   reaction energy -22 kcal/mol  (retro-[2+1] cycloaddition)

---

# C[C@@]12N[C@@H]1[C@H](Cl)[SiH2]2
- C[C@@]12N[C@@H]1[C@@H]2[SiH2]Cl: barrier 41 kcal/mol   reaction energy -8 kcal/mol
- CC1(/C=C/Cl)N[SiH2]1: barrier 53 kcal/mol   reaction energy -5 kcal/mol
- C[C@@]12[NH2+][C@@H]1[C@H](Cl)[SiH-]2: barrier 54 kcal/mol   reaction energy 34 kcal/mol  (hydrogen shift)
- C=C1[SiH2][C@@H](Cl)[C@H]1N: barrier 67 kcal/mol   reaction energy -7 kcal/mol